Loss of chloromethane, calculated (electronic energies, gas phase; products apart, ions in contact; closed-shell steps only; ±0.6 kcal/mol)

(barrier, reaction energy; kcal/mol)
- CC[C@@H](CO)[C@@H](CC)OCCl → CCC(=O)C(CC)CO.CCl: 90.5, 0.8
- COC(O)=C=CCl → C#CC(=O)O.CCl: 44.2, -9.2
- NC(=C=C=O)CCl → CCl.N=C=C=C=O: 96.1, 20.8
- NC(=O)CC(=O)C([O-])CCl → CCl.N=C([O-])CC(=O)C=O: 46.4, 24.0